Substituent effects on [R]CC#N with pyridine ([4+2] cycloaddition), computed (electronic energies, gas phase; relative to separate molecules; lowest routes found; from a machine-learned potential, ±0.8 kcal/mol)

R = 2-oxopropyl: CC(=O)CCC#N.c1ccncc1 → CC(=O)CCC1=N[C@H]2C=C[C@@H]1N=C2

| R | barrier (kcal/mol) | reaction energy (kcal/mol) |
|---|---|---|
| 2-furyl | 42 | 16 |
| 2-hydroxyethyl | 43 | 19 |
| 2-oxopropyl | 41 | 16 |
| carbamoyl | 40 | 16 |
| fluoromethyl | 42 | 16 |
| H | 43 | 18 |